[1,2] hydrogen shift, calculated barrier (electronic energies, gas phase; closed-shell steps only; from a machine-learned potential)

(barrier; kJ/mol)
ClC1=NCC2CN12>>ClC1=NC[C-]2C[NH+]12  286 ± 2
CC(=O)/C=N/C=N\O>>C/C([O-])=C\N=C=[NH+]O  285 ± 2
S/C=C\Br>>S[C]CBr  257 ± 1
C/C=C1/CC(Cl)NN(C)C1>>C/C=C1/C[C-](Cl)[NH2+]N(C)C1  391 ± 3
FC(F)(F)O/C=C\Br>>FC(F)(F)O[C]CBr  261 ± 2
C=C1CSC(CO)N(C)C1>>C=C1CS[C-](CO)[NH+](C)C1  325 ± 3
CC(=O)/C=N/C=N\O>>CC(=O)/C=N/C=[NH+]\[O-]  242 ± 2
OC1=NNO1>>OC1=[NH+][N-]O1  225 ± 2
C=C=C(OC)C(=O)SN>>C=C=C(OC)C([O-])=[SH]#[NH+]  369 ± 3
CC/C(CN=S)=C(\F)CN>>CCC(/C=[NH+]\[S-])=C(\F)CN  189 ± 9
CP1C=C2C(=C=O)BC2O1>>C[P+]1=CC2C(=[BH-]C2=C=O)O1  257 ± 9
N/C=C\Br>>N[C]CBr  242 ± 1